Calculated barriers for different R in [R]c1ccccc1 with methylborane (addition) (gas phase, no zero-point energy; relative to separate molecules; lowest routes found; ±0.03 eV)

R = 2-hydroxyethyl: BC.OCCc1ccccc1 → CBC1C=CCC(CCO)=C1

| R | barrier (eV) | reaction energy (eV) |
|---|---|---|
| ethynyl | 1.72 | 0.00 |
| chloro | 1.80 | -0.01 |
| 2-hydroxyethyl | 1.83 | 0.02 |
| trifluoromethoxy | 1.84 | -0.01 |
| cyclobutyl | 1.71 | -0.02 |